Calculated reaction energies (gas phase, electronic energies; products apart; closed-shell steps only; from a machine-learned potential, ±0.6 kcal/mol)

product, reaction energy (kcal/mol)

From C=C1N[C@@H](C)C[C@H]1O
C=CCC(O)C(C)=N	7.0
C=C1C=CC(C)N1.O	9.1
C[C@H]1C[C@@H](O)[C@@H]2CN12	19.5
CC1=[NH+][C-](C)CC1O	31.2
[CH-]=C1[NH2+][C@@H](C)C[C@H]1O	65.0
C.C=C1N=CCC1O	16.0
C=C(C=O)NC(C)C	1.8
C=C(/N=C/C)C(C)O	12.2